Calculated relative energies of isomers, kcal/mol (gas phase, electronic energies; best shapes found; from a machine-learned potential)

isomer,energy
N=C(F)CC=S=S,0
F[C@@]12C[C@@H](N1)SS2,6 ± 1
FC1=NC(SS)C1,7 ± 1
FC1(SS)C=CN1,23 ± 1

isomer,energy
CN(C#N)C(F)CC=O,0
C=N[C@H](F)C[C@@H](O)C#N,1 ± 1
CN1O[C@@H](C#N)C[C@H]1F,27 ± 1
C[NH+]1O[C-](C#N)CC1F,88 ± 1

isomer,energy
C[C@@H]1P2C[C@]12C,0
C=C1CPC1C,0
C=C(C=P)CC,4 ± 1

isomer,energy
CN(CF)C1=NN[SiH2]C1CO,0
CN(CF)/C(N=N)=C(/[SiH3])CO,45 ± 1
CN(CF)C(=[N+]=[N-])C([SiH3])CO,46 ± 1
CN1/C(=C(/[SiH3])CO)[N-][NH2+]C1F,56 ± 1

isomer,energy
O=C=C(Cl)CC1=CC1,0
O=C1[C@@H]2CC23C[C@@]13Cl,2 ± 1
O=CC1(Cl)CC12C=C2,6 ± 1

isomer,energy
CCC1NCNCC1=O,0
CC/C=C(\O)CNC=N,1 ± 1
C=C(O)C(CC)NC=N,2 ± 1
CCC1NCNC=C1O,9 ± 1
C=NC(CC)C(=O)CN,10 ± 1
C=NCC(=O)C(N)CC,10 ± 1
CC/C=N/CNCC=O,17 ± 1
CC[C@@H]1N2CNC[C@@]12O,18 ± 1
CC[C@@H]1NCN2C[C@]12O,18 ± 1

isomer,energy
C=C1[C@H](C)CNS[C@@H]1C,0
C=C1C(C)SNC1(C)C,0
C=C1CCSNCC1C,5 ± 1
C=C(C(C)=S)C(C)CN,5 ± 1
C=NSC(C)C(=C)CC,17 ± 1
C/C=C(\C)C(C)CN=S,30 ± 2

isomer,energy
BNC(C)N(C)C,0
CN(C)C1[BH2-][NH+]1C,31 ± 1
CN(C)C[NH+]1[BH2-]C1,32 ± 1
[BH3-][NH+]1CC1N(C)C,45 ± 1
[BH3-]N1CC1[NH+](C)C,69 ± 1